Calculated reactions, lowest barriers found (gas phase, no zero-point energy; products apart)

reaction, reaction energy, barrier (kJ/mol)
CC1=CC(N)OCC1 >> C=C(C)/C=C/N.C=O  131 ± 2  188 ± 2
CC1=CC(N)OCC1 >> C/C(=C/C=N)CCO  45 ± 2  245 ± 2
CC1=CC(N)OCC1 >> CC(/C=C/N)CC=O  28 ± 2  271 ± 2
CC1=CC(N)OCC1 >> CC1(N)C=COCC1  11 ± 2  310 ± 2
CC1=CC(N)OCC1 >> C=C/C(C)=C\C(N)O  51 ± 2  324 ± 2
CC1=CC(N)OCC1 >> C=C1C=COCC1.N  65 ± 2  333 ± 2
CC1=CC(N)OCC1 >> C=C(C)CCOC=N  44 ± 2  420 ± 2
O=C(O)C(=O)COC(F)(F)F >> O=C(O)COC(F)(F)F.[C-]#[O+]  -15 ± 3  222 ± 3
O=C(O)C(=O)COC(F)(F)F >> O=C=O.O=CCOC(F)(F)F  -41 ± 3  320 ± 3
O=C(O)C(=O)COC(F)(F)F >> O=C(O)/C(O)=C/OC(F)(F)F  4 ± 3  330 ± 3
O=C(O)C(=O)COC(F)(F)F >> O=C(F)F.O=C(O)C(=O)CF  44 ± 3  339 ± 3
O=C(O)C(=O)COC(F)(F)F >> O=C=COC(F)(F)F.O=CO  149 ± 3  351 ± 3
O=C(O)C(=O)COC(F)(F)F >> FC(F)F.O=CC(=O)C(=O)O  84 ± 3  447 ± 9